Substituent effects on [R]CC(=O)OO with nitrone ([3+2] cycloaddition), computed (electronic energies, gas phase; relative to separate molecules; lowest routes found; machine-learned potential, ±3 kJ/mol)

R = cyano: C=[N+](C)[O-].N#CCC(=O)OO → CN1COC(CC#N)(OO)O1

barrier, kJ/mol
C=[N+](C)[O-].N#CCC(=O)OO → CN1COC(CC#N)(OO)O1: 38
C=[N+](C)[O-].O=C(O)CC(=O)OO → CN1COC(CC(=O)O)(OO)O1: 59
C=[N+](C)[O-].CC(=O)OO → CN1COC(C)(OO)O1: 71
C=[N+](C)[O-].CCCC(=O)OO → CCCC1(OO)OCN(C)O1: 71
C=[N+](C)[O-].CC(C)CC(=O)OO → CC(C)CC1(OO)OCN(C)O1: 83